Isomers by computed energy, eV (electronic energies, gas phase; best shapes found; machine-learned potential)

CP(C)/C=C/C=C/B(O)O < CP1CC1/C=C/CB(O)O < CP(C)C/C=C/C1OB1O < CP(C)/C=C/CC1OB1O
0.00, 0.25 ± 0.03, 1.48 ± 0.03, 1.59 ± 0.03

COC(=O)C(C)=O < C=C(OC)C(=O)O < COC1(C)OC1=O
0.00, 0.35 ± 0.01, 1.16 ± 0.01

CCC1=NCCC1(C)CCO < C=C[C@@]1(C)CCO[C@@]1(N)CC < C=CC(C)(CCO)C(=N)CC
0.00, 0.31 ± 0.03, 0.75 ± 0.03

C/C=C1\C=NCS1 < CC1C=NCC1=S < C=N[C@@H]1C(=S)[C@H]1C < C=N[C]C(C)C=S < C=[N+]=C/C([S-])=C/C
0.00, 0.11 ± 0.02, 1.86 ± 0.02, 2.28 ± 0.02, 2.40 ± 0.09

CC(C)(O)[C@@H]1N=CN[C@H]1O < CC1(C)OC=N[C@@H](O)[C@H]1N < CC1(C)O[C@@H]2N[C@@H](O)[C@H]1N2 < CC1(C)O[C@H](N)N[C@@H]1C=O < C=C(C)[C@@H]1N[C@H](O)N[C@H]1O
0.00, 0.12 ± 0.03, 0.28 ± 0.03, 0.35 ± 0.03, 0.59 ± 0.03

C1OB1C1CS1 < COBC1[C]S1 < COB1C2[CH-][S+]12 < COB1[C@@H]2S[C@@H]12
0.00, 1.56 ± 0.02, 1.77 ± 0.02, 2.61 ± 0.02